Easiest reactions found, calculated (gas phase, no zero-point energy; relative to the pair in contact; products in contact; ±0.6 kcal/mol)

reaction, barrier, reaction energy (kcal/mol)
C=[N+]([O-])[O-].SCBr>>C=[N+]([O-])O.[S-]CBr,0.4,-2.4
C=[N+]([O-])[O-].SCBr>>O=[N+]([O-])CCS.[Br-],16.7,-41.9
C=[N+]([O-])[O-].SCBr>>C=[N+]([O-])OCS.[Br-],19.7,-11.2
C=[N+]([O-])[O-].NCC=O>>NCC([O-])C[N+](=O)[O-],5.2,-1.4
C=[N+]([O-])[O-].NCC=O>>NC([O-])CC[N+](=O)[O-],49.3,-4.2